[1,2] shift of a group: 6 computed examples (gas phase, no zero-point energy; closed-shell steps only; ±0.6 kcal/mol)

reaction energy, barrier in kcal/mol
- O=C1C=CC([O-])(F)C(C(F)F)=C1 → O=C1C=CC([O-])=CC1(F)C(F)F: 5, 6
- C=C1[SiH2][C@](CCl)(N=O)[C@@H]1Cl → C=C1[SiH2][N+]([O-])=C(CCl)C1Cl: -33, 7
- CC1=NNC2(BCO2)N1 → CC1=NNC2=[O+]C[BH-]2N1: -27, 8
- Cn1[c-][n+](C)cc1F → Cc1nc(F)cn1C: -38, 57
- C=C(CO)C1(SN)CO1 → C=C(CO)[C-]1CO[S+]1N: 33, 44
- CB1C(C)N1C → C[N+]1=C[B-]1(C)C: 12, 56